Calculated reaction path (gas phase, electronic energies; ±0.7 kcal/mol)

CSC(=S)N(C)C(C)=O → CSC(=NC(C)=O)SC ([1,3] shift of a group)

Reactant (Å):
C -2.110 2.067 0.939
S -0.788 1.536 -0.145
C -0.804 -0.197 0.069
S -1.999 -1.012 0.837
N 0.236 -0.836 -0.602
C -0.064 -2.121 -1.239
C 1.594 -0.478 -0.557
C 2.068 0.566 0.425
O 2.388 -1.076 -1.249
H -1.922 1.732 1.955
H -2.106 3.154 0.890
H -3.061 1.671 0.595
H 0.031 -2.939 -0.527
H -1.082 -2.094 -1.613
H 0.644 -2.257 -2.049
H 3.082 0.282 0.691
H 1.447 0.628 1.313
H 2.095 1.545 -0.046

Transition state (Å), 64.5 kcal/mol above it:
C -2.177 2.044 1.079
S -0.555 1.704 0.377
C -0.591 -0.023 0.087
S -1.924 -0.964 0.510
N 0.383 -0.664 -0.502
C -0.475 -2.696 -0.520
C 1.657 -0.282 -0.915
C 2.356 0.883 -0.263
O 2.205 -0.962 -1.759
H -2.297 1.529 2.027
H -2.201 3.122 1.233
H -2.959 1.749 0.387
H -0.387 -3.118 0.469
H -1.384 -2.941 -1.045
H 0.416 -2.735 -1.122
H 3.422 0.775 -0.438
H 2.145 0.937 0.803
H 2.017 1.814 -0.719

Product (Å), at 3.8 kcal/mol:
C -2.318 2.004 0.132
S -0.635 1.743 -0.458
C -0.400 0.003 -0.286
S -1.818 -0.960 0.093
N 0.737 -0.542 -0.441
C -1.072 -2.593 0.054
C 1.883 0.210 -0.765
C 2.798 0.500 0.397
O 2.141 0.529 -1.900
H -2.430 1.689 1.165
H -2.472 3.079 0.062
H -3.039 1.500 -0.505
H -0.274 -2.661 0.786
H -1.872 -3.289 0.300
H -0.681 -2.799 -0.937
H 3.782 0.088 0.182
H 2.419 0.091 1.328
H 2.901 1.580 0.483

Bond lengths, start to saddle to product (Å; atoms in order): N5-C6 1.47, 2.21, 2.78; S4-C6 3.05, 2.48, 1.80


C/N=C(\NC)N(CO)OC → C=O.CNC(=NOC)NC (loss of formaldehyde)

Reactant (Å):
C 0.499 1.986 -1.832
N -0.305 0.923 -1.259
C 0.158 0.238 -0.283
N 1.280 0.478 0.482
C 1.553 1.837 0.941
N -0.479 -0.991 -0.005
C -1.860 -1.086 -0.508
O -1.885 -1.228 -1.887
O -0.499 -1.247 1.397
C -0.110 -2.599 1.601
H 0.175 2.142 -2.859
H 1.563 1.738 -1.844
H 0.372 2.932 -1.303
H 1.322 -0.186 1.238
H 2.116 1.770 1.867
H 2.149 2.393 0.224
H 0.633 2.391 1.136
H -2.284 -1.983 -0.066
H -2.422 -0.207 -0.176
H -1.496 -0.401 -2.206
H -0.144 -2.755 2.676
H -0.800 -3.284 1.109
H 0.898 -2.772 1.222

Transition state (Å), 17.8 kcal/mol above it:
C 0.636 1.700 -1.983
N -0.276 0.889 -1.197
C 0.094 0.208 -0.112
N 1.059 0.661 0.724
C 1.306 2.086 0.905
N -0.507 -0.960 0.114
C -2.111 -1.196 -0.536
O -2.179 -0.794 -1.743
O -0.376 -1.368 1.460
C 0.121 -2.702 1.471
H 0.355 1.599 -3.028
H 1.663 1.352 -1.871
H 0.590 2.755 -1.718
H 1.101 0.098 1.559
H 1.671 2.237 1.916
H 2.056 2.456 0.212
H 0.390 2.661 0.775
H -2.175 -2.277 -0.338
H -2.640 -0.626 0.250
H -1.079 0.414 -1.671
H 0.147 -2.997 2.518
H -0.540 -3.364 0.915
H 1.123 -2.743 1.042

Product (Å), at 6.3 kcal/mol:
C 0.635 1.483 -1.960
N -0.332 1.034 -0.958
C 0.204 0.415 0.162
N 1.075 1.137 0.924
C 0.981 2.580 1.056
N -0.137 -0.809 0.408
C -2.093 -2.022 -1.556
O -1.934 -1.200 -2.427
O 0.380 -1.187 1.686
C 0.089 -2.553 1.868
H 0.088 1.904 -2.798
H 1.267 0.669 -2.323
H 1.274 2.258 -1.545
H 1.381 0.627 1.734
H 0.756 2.855 2.085
H 1.912 3.065 0.762
H 0.179 2.947 0.421
H -1.820 -3.076 -1.712
H -2.513 -1.758 -0.579
H -1.023 0.424 -1.377
H 0.475 -2.816 2.850
H -0.988 -2.729 1.839
H 0.575 -3.162 1.105

Changing bonds at start, saddle and product (Å; atoms numbered as listed): N6-C7 1.47, 1.75, 3.03; O8-H20 0.97, 1.64, 2.14; N2-H20 2.02, 1.05, 1.01


C/C=C\SP → C=CC.P=S (loss of propene)

Reactant (Å):
C 1.243 0.975 1.235
C -0.169 0.535 1.035
C -0.735 0.173 -0.119
S 0.090 0.211 -1.679
P -0.571 -1.562 -2.598
H 1.822 0.894 0.318
H 1.278 2.010 1.575
H 1.724 0.370 2.004
H -0.805 0.513 1.913
H -1.774 -0.129 -0.156
H -0.344 -2.455 -1.526
H -1.953 -1.437 -2.322

Transition state (Å), 52.1 kcal/mol above it:
C 1.064 0.269 1.130
C -0.396 0.340 0.868
C -0.995 0.395 -0.428
S -0.028 0.873 -1.875
P -0.325 -1.121 -2.538
H 1.632 0.318 0.203
H 1.387 1.100 1.762
H 1.323 -0.647 1.665
H -1.070 0.119 1.687
H -1.971 0.875 -0.467
H 0.477 -1.713 -1.524
H -1.291 -0.708 -0.803

Product (Å), at 15.5 kcal/mol:
C 0.965 -0.310 0.894
C -0.179 0.643 1.014
C -1.456 0.307 0.831
S -0.757 0.755 -2.449
P 0.889 -0.142 -2.907
H 1.623 -0.021 0.070
H 1.574 -0.311 1.800
H 0.612 -1.324 0.714
H 0.066 1.674 1.242
H -2.247 1.039 0.911
H 0.458 -1.503 -3.031
H -1.741 -0.709 0.591

Changing bonds at start, saddle and product (Å; atoms numbered as listed): C3-S4 1.77, 1.80, 3.38; P5-H12 1.41, 2.03, 4.41; C3-H12 2.99, 1.20, 1.08